Calculated barriers (electronic energies, gas phase; ±0.6 kcal/mol)

reaction, barrier (kcal/mol)
OC1=NN2CC=C2C1>>C=CC1=NN=C(O)C1  18.1
OC1=NN2CC=C2C1>>O=C1CC2=CCN2N1  43.5
OC1=NN2CC=C2C1>>N=C(O)CC1=CC=N1  71.6
OC1=NN2CC=C2C1>>CC1=CCN1N=C=O  79.3